Calculated reactions (gas phase, electronic energies; from a machine-learned potential, ±0.6 kcal/mol)

reaction, barrier (kcal/mol)
C/C(C(=O)Br)=C1\ON1Cl>>Cc1c(Br)on(Cl)c1=O,7.7